Loss of hydrogen fluoride, calculated reaction energy (gas phase, no zero-point energy; products apart; closed-shell steps only; machine-learned potential, ±0.6 kcal/mol)

reaction energy in kcal/mol
- C/C(N)=C(\F)C(C)C → CC(C)=C=C(C)N.F: 23.1
- C=NC(O)(CP)C(N)(N)F → C=NC(O)(CP)C(=N)N.F: 7.4
- C[C@@](F)(C=O)[C@](C)(F)N=C=S → C=C(C=O)C(C)(F)N=C=S.F: 14.5
- C=CC(F)S/N=C/C → C=C=CS/N=C/C.F: 24.0
- CC/C=C\C(C)F → C=C/C=C\CC.F: 11.7
- C=C(C#CCl)N(F)CC → C=C(C#CCl)/N=C/C.F: -38.2